Calculated reactions, lowest barriers found (gas phase, no zero-point energy; reactants and products apart; closed-shell steps only)

reactant: CN(CN)OCN
product: C=N.CN(O)CN
reaction energy: 72 ± 2 kJ/mol
barrier: 223 ± 2 kJ/mol

reactant: CN(CN)OCN
product: C=NCN.NCO
reaction energy: -71 ± 2 kJ/mol
barrier: 266 ± 2 kJ/mol

reactant: CN(CN)OCN
product: CN(N)COCN
reaction energy: -44 ± 2 kJ/mol
barrier: 313 ± 2 kJ/mol


reactant: C=COC(N)C(=C=O)CC
product: CC/C(=C/N)C(=O)CC=O
reaction energy: -119 ± 3 kJ/mol
barrier: 93 ± 3 kJ/mol

reactant: C=COC(N)C(=C=O)CC
product: CC/C(=C\N)C(=O)CC=O
reaction energy: -117 ± 3 kJ/mol
barrier: 104 ± 3 kJ/mol

reactant: C=COC(N)C(=C=O)CC
product: CC=O.CCC(=C=O)C=N
reaction energy: 8 ± 3 kJ/mol
barrier: 145 ± 3 kJ/mol

reactant: C=COC(N)C(=C=O)CC
product: C=CO.CCC(=C=O)C=N
reaction energy: 47 ± 3 kJ/mol
barrier: 175 ± 3 kJ/mol

reactant: C=COC(N)C(=C=O)CC
product: C/C=C1\C(=O)[C@H](C)O[C@@H]1N
reaction energy: -113 ± 3 kJ/mol
barrier: 218 ± 3 kJ/mol


reactant: CNC1=C(Cl)[C@H](O)[C@@H]1C=O
product: CNC(=C/C=O)/C(Cl)=C/O
reaction energy: -44 ± 3 kJ/mol
barrier: 76 ± 3 kJ/mol

reactant: CNC1=C(Cl)[C@H](O)[C@@H]1C=O
product: CNC(=C\C=O)/C(Cl)=C\O
reaction energy: -43 ± 3 kJ/mol
barrier: 148 ± 3 kJ/mol

reactant: CNC1=C(Cl)[C@H](O)[C@@H]1C=O
product: CNC(/C=C/O)=C(\Cl)C=O
reaction energy: -42 ± 3 kJ/mol
barrier: 160 ± 3 kJ/mol

reactant: CNC1=C(Cl)[C@H](O)[C@@H]1C=O
product: CN=C=C(Cl)C(O)/C=C/O
reaction energy: 71 ± 3 kJ/mol
barrier: 203 ± 3 kJ/mol

reactant: CNC1=C(Cl)[C@H](O)[C@@H]1C=O
product: CNC1=C(Cl)[C@@H]2O[C@@H](O)[C@H]12
reaction energy: 64 ± 3 kJ/mol
barrier: 227 ± 3 kJ/mol

reactant: CNC1=C(Cl)[C@H](O)[C@@H]1C=O
product: CN/C(=C\Cl)C(C=O)C=O
reaction energy: -28 ± 3 kJ/mol
barrier: 250 ± 3 kJ/mol


reactant: CCO[SiH2]C(O)(C=O)NC
product: CCO[SiH2]O/C=C(/O)NC
reaction energy: -77 ± 3 kJ/mol
barrier: 147 ± 3 kJ/mol

reactant: CCO[SiH2]C(O)(C=O)NC
product: C=N.CCO[SiH2]/C(O)=C\O
reaction energy: 119 ± 3 kJ/mol
barrier: 245 ± 3 kJ/mol

reactant: CCO[SiH2]C(O)(C=O)NC
product: CCO[SiH2]/C(C=O)=N\C.O
reaction energy: 49 ± 3 kJ/mol
barrier: 258 ± 3 kJ/mol

reactant: CCO[SiH2]C(O)(C=O)NC
product: CCO[SiH](CO)/C(O)=N\C
reaction energy: -20 ± 3 kJ/mol
barrier: 269 ± 3 kJ/mol

reactant: CCO[SiH2]C(O)(C=O)NC
product: C=C.CNC(O)(C=O)[SiH2]O
reaction energy: 64 ± 3 kJ/mol
barrier: 289 ± 3 kJ/mol

reactant: CCO[SiH2]C(O)(C=O)NC
product: CCO[SiH2]/C(O)=N/C.[C-]#[O+].[H][H]
reaction energy: 107 ± 3 kJ/mol
barrier: 301 ± 3 kJ/mol

reactant: CCO[SiH2]C(O)(C=O)NC
product: CN[C@]1(O)[SiH2]O[C@H](C)[C@H]1O
reaction energy: -32 ± 3 kJ/mol
barrier: 358 ± 3 kJ/mol


reactant: CN1CN=NC1=O
product: C=NC.N#N.[C-]#[O+]
reaction energy: -71 ± 2 kJ/mol
barrier: 152 ± 2 kJ/mol

reactant: CN1CN=NC1=O
product: Cn1c[nH+]nc1[O-]
reaction energy: -26 ± 2 kJ/mol
barrier: 177 ± 2 kJ/mol

reactant: CN1CN=NC1=O
product: CN/C=N\N=C=O
reaction energy: 45 ± 2 kJ/mol
barrier: 276 ± 2 kJ/mol

reactant: CN1CN=NC1=O
product: COC1=NCN=N1
reaction energy: 57 ± 2 kJ/mol
barrier: 329 ± 2 kJ/mol

reactant: CN1CN=NC1=O
product: Cn1cnnc1O
reaction energy: -40 ± 2 kJ/mol
barrier: 431 ± 2 kJ/mol


reactant: CC(O/C=C/N)N(C)/C=C/O
product: C=CN(C)/C=C/O.NCC=O
reaction energy: 39 ± 3 kJ/mol
barrier: 181 ± 3 kJ/mol

reactant: CC(O/C=C/N)N(C)/C=C/O
product: C/N=C\CO.C=CO/C=C/N
reaction energy: 101 ± 3 kJ/mol
barrier: 244 ± 4 kJ/mol

reactant: CC(O/C=C/N)N(C)/C=C/O
product: CC(O/C=C/N)N(C)CC=O
reaction energy: -30 ± 3 kJ/mol
barrier: 264 ± 3 kJ/mol


reactant: N#CC1C=CC=C1N
product: N#CC1=C(N)C=CC1
reaction energy: -40 ± 2 kJ/mol
barrier: 126 ± 2 kJ/mol

reactant: N#CC1C=CC=C1N
product: N#CC1=CC=CC1N
reaction energy: 10 ± 2 kJ/mol
barrier: 134 ± 2 kJ/mol

reactant: N#CC1C=CC=C1N
product: N#CC1C=CC(N)=C1
reaction energy: 0 ± 2 kJ/mol
barrier: 170 ± 2 kJ/mol

reactant: N#CC1C=CC=C1N
product: N#CC1(N)C=CC=C1
reaction energy: 41 ± 2 kJ/mol
barrier: 184 ± 2 kJ/mol

reactant: N#CC1C=CC=C1N
product: N#CC1CC=CC1=N
reaction energy: -13 ± 2 kJ/mol
barrier: 357 ± 2 kJ/mol


reactant: C=C=C=C(C)C1=CCCC1O
product: CC1=C2[C@H](CC#C1)CC[C@H]2O
reaction energy: 89 ± 2 kJ/mol
barrier: 201 ± 2 kJ/mol

reactant: C=C=C=C(C)C1=CCCC1O
product: CC1=C2[C@H](CC#C1)CC[C@@H]2O
reaction energy: 95 ± 2 kJ/mol
barrier: 208 ± 2 kJ/mol

reactant: C=C=C=C(C)C1=CCCC1O
product: C=C=C=C(C)/C=C/CCC=O
reaction energy: 44 ± 2 kJ/mol
barrier: 377 ± 2 kJ/mol


reactant: C/C=N/C(=O)F.CC(=S)N(N)S
product: CC(CC(=S)N(N)S)/N=C(\O)F
reaction energy: -50 ± 4 kJ/mol
barrier: 183 ± 4 kJ/mol


reactant: C[C@H](O)[C@H]1CCOP1
product: C/C=C\CCOPO
reaction energy: -13 ± 2 kJ/mol
barrier: 263 ± 2 kJ/mol

reactant: C[C@H](O)[C@H]1CCOP1
product: C/C=C1/CCOP1.O
reaction energy: 52 ± 2 kJ/mol
barrier: 287 ± 2 kJ/mol

reactant: C[C@H](O)[C@H]1CCOP1
product: C=CC1CCOP1.O
reaction energy: 62 ± 2 kJ/mol
barrier: 292 ± 2 kJ/mol

reactant: C[C@H](O)[C@H]1CCOP1
product: C=C[C@@H](PO)[C@H](C)O
reaction energy: 40 ± 2 kJ/mol
barrier: 321 ± 2 kJ/mol

reactant: C[C@H](O)[C@H]1CCOP1
product: C[C@H]1POCC[C@@H]1O
reaction energy: -13 ± 2 kJ/mol
barrier: 335 ± 2 kJ/mol

reactant: C[C@H](O)[C@H]1CCOP1
product: CC1(O)CCCOP1
reaction energy: -7 ± 2 kJ/mol
barrier: 421 ± 9 kJ/mol


reactant: C/C=N/C#CC(=O)OC#N
product: CC1N=C=C=C(OC#N)O1
reaction energy: 204 ± 3 kJ/mol
barrier: 229 ± 3 kJ/mol

reactant: C/C=N/C#CC(=O)OC#N
product: CC1=NC1=C=C(O)OC#N
reaction energy: 163 ± 3 kJ/mol
barrier: 330 ± 3 kJ/mol


reactant: C#CC(C)(CC)C(C)=S
product: C=C.C=C=C(C)C(C)=S
reaction energy: 79 ± 3 kJ/mol
barrier: 224 ± 3 kJ/mol

reactant: C#CC(C)(CC)C(C)=S
product: C#CC(C)(CC)C(=C)S
reaction energy: 18 ± 3 kJ/mol
barrier: 264 ± 9 kJ/mol

reactant: C#CC(C)(CC)C(C)=S
product: C=C=C(C)CC.C=C=S
reaction energy: 107 ± 3 kJ/mol
barrier: 274 ± 3 kJ/mol